Partners for O/C=C/C1CC1: lowest computed barriers found (gas phase, electronic energies; reactants and products apart)

| partner | products | barrier (kJ/mol) | reaction energy (kJ/mol) |
|---|---|---|---|
| hydrogen bromide | OC(Br)CC1CC1 | 76 ± 2 | -93 ± 2 |
| hydrogen chloride | OC(Cl)CC1CC1 | 99 ± 2 | -84 ± 2 |
| 1,3-butadiene | O[C@H]1CC=CC[C@@H]1C1CC1 | 102 ± 2 | -183 ± 2 |
| 2-methoxybutadiene | C=C(OC)[C@H](C)[C@@H](C=O)C1CC1 | 112 ± 2 | -133 ± 2 |
| methanethiol | CS.O=CCC1CC1 | 117 ± 2 | -33 ± 2 |
| vinyl alcohol | O=CCC(O)CC1CC1 | 118 ± 2 | -135 ± 2 |
| imidazole | O[C@H](CC1CC1)[C@H]1C=NC=N1 | 183 ± 3 | -34 ± 3 |
| ethanol | CCOC(O)CC1CC1 | 211 ± 2 | -99 ± 2 |